Calculated reactions and barriers (electronic energies, gas phase; products apart; closed-shell steps only)

O=[C:1]=C=[N:2][S:3][CH:4]1C[CH2:5]1 → O=[C:1](C#[N:2])[CH2:5]C[CH:4]=[S:3] (rearrangement): broken N2-S3, C4-C5; formed C1-C5; energy change -55 ± 1 kcal/mol, barrier 25 ± 1 kcal/mol

C/C(=C(/Cl)C#N)[CH:1]([NH2:2])[NH2:3] → C/C(=C(/Cl)C#N)[CH:1]=[NH:3].[NH3:2] (loss of ammonia): broken C1-N2, N3-H4; formed N2-H4; energy change 11 ± 1 kcal/mol, barrier 56 ± 1 kcal/mol

C/[C:1](C(N)[NH2:3])=[C:2](/Cl)C#N → C[C@@:1]1([C@H:2](Cl)C#N)[C@@H](N)[NH:3]1 (rearrangement): broken N3-H4; formed C1-N3, C2-H4; energy change 12 ± 1 kcal/mol, barrier 67 ± 1 kcal/mol

N#C/[C:3](Cl)=[C:2](/C(N)N)[CH3:1] → N#C[C@@:3]1(Cl)[CH2:1][C@H:2]1C(N)N (rearrangement): broken C1-H4; formed C1-C3, C2-H4; energy change 9 ± 1 kcal/mol, barrier 74 ± 2 kcal/mol

CC/[C:2](Cl)=C(/C(C)=N)C(O)=[CH2:1] → CC[C:2]1(Cl)C(C(C)=N)=C(O)[CH2:1]1 (ring closure (ring of 4)): formed C1-C2; energy change -3 ± 1 kcal/mol, barrier 36 ± 1 kcal/mol

CC(=N)/C(C(O)=[CH2:1])=[C:2](\Cl)[CH2:3]C → CC(=N)C1=C(O)[CH2:1][C@@H:3](C)[C@H:2]1Cl (rearrangement): broken C3-H4; formed C1-C3, C2-H4; energy change -23 ± 1 kcal/mol, barrier 74 ± 1 kcal/mol

C=C(O)/[C:1](=C(/Cl)CC)[C:2](C)=[NH:3] → C=C(O)/[CH:1]=C(/Cl)CC.C[C:2]#[N:3] (fragmentation): broken C1-C2, N3-H4; formed C1-H4; energy change 3 ± 1 kcal/mol, barrier 92 ± 1 kcal/mol

C=C(O)/C(=C(/Cl)CC)[C:1]([CH3:2])=[NH:3] → C=C(O)/C(=C(/Cl)CC)[C:1]#[N:3].[CH4:2] (loss of methane): broken C1-C2, N3-H4; formed C2-H4; energy change 3 ± 1 kcal/mol, barrier 100 ± 1 kcal/mol

C=CO/C(=C/C=[CH2:1])[NH2:2] → C=COC(/C=C\[CH3:1])=[NH:2] ([1,5] hydrogen shift): broken N2-H3; formed C1-H3; energy change -9 ± 1 kcal/mol, barrier 27 ± 1 kcal/mol

C=C/C=[C:1](\[NH2:2])[O:3]C=[CH2:4] → C(=[O:3])[CH3:4].C=CC=[C:1]=[NH:2] (loss of acetaldehyde): broken C1-O3, N2-H5; formed C4-H5; energy change 14 ± 1 kcal/mol, barrier 51 ± 1 kcal/mol

C=C/[CH:1]=C(\N)[O:2][CH:3]=[CH2:4] → C=C[CH2:1]C(N)=[O:2].[CH:3]#[CH:4] (loss of acetylene): broken O2-C3, C4-H5; formed C1-H5; energy change 10 ± 1 kcal/mol, barrier 54 ± 1 kcal/mol

C[CH:1](NCC=O)[CH2:2][Cl:3] → C[C:1](NCC=O)=[CH2:2].[ClH:3] (loss of hydrogen chloride): broken C1-H4, C2-Cl3; formed Cl3-H4; energy change 10 ± 1 kcal/mol, barrier 63 ± 1 kcal/mol

CC(CCl)N[CH2:1]C=[O:2] → CC(CCl)N/[CH:1]=C/[OH:2] ([1,3] hydrogen shift): broken C1-H3; formed O2-H3; energy change 8 ± 1 kcal/mol, barrier 68 ± 1 kcal/mol

CC(NC[CH:2]=[O:3])[CH2:1]Cl → C[C@H]1NC[C@@H:2]([OH:3])[C@@H:1]1Cl (rearrangement): broken C1-H4; formed C1-C2, O3-H4; energy change -9 ± 1 kcal/mol, barrier 80 ± 1 kcal/mol

C[CH:1]([CH2:2]Cl)[NH:3]CC=O → C/[CH:1]=[N:3]\CC=O.Cl[CH3:2] (loss of chloromethane): broken C1-C2, N3-H4; formed C2-H4; energy change 21 ± 1 kcal/mol, barrier 105 ± 1 kcal/mol

O=CC[NH:3][CH:2](CCl)[CH3:1] → O=CC/[N:3]=[CH:2]\CCl.[CH4:1] (loss of methane): broken C1-C2, N3-H4; formed C1-H4; energy change 21 ± 1 kcal/mol, barrier 106 ± 1 kcal/mol

CCCC(N)(N)C([OH:1])=[S:2] → CCCC(N)(N)C(=[O:1])[SH:2] ([1,3] hydrogen shift): broken O1-H3; formed S2-H3; energy change -3 ± 1 kcal/mol, barrier 32 ± 1 kcal/mol

CCC[C:1](C(O)=S)([NH2:2])[NH2:3] → CCC[C:1](C(O)=S)=[NH:2].[NH3:3] (loss of ammonia): broken C1-N3, N2-H4; formed N3-H4; energy change 10 ± 1 kcal/mol, barrier 60 ± 1 kcal/mol

NC(N)(CC[CH3:1])[C:2](O)=[S:3] → NC1(N)CC[CH2:1][C:2]1(O)[SH:3] (rearrangement): broken C1-H4; formed C1-C2, S3-H4; energy change -1 ± 1 kcal/mol, barrier 64 ± 1 kcal/mol

NC(N)(CC[CH3:1])[C:2](=S)[OH:3] → NC1(N)CC[CH2:1][C:2]1=S.[OH2:3] (loss of water): broken C1-H4, C2-O3; formed C1-C2, O3-H4; energy change 7 ± 1 kcal/mol, barrier 84 ± 1 kcal/mol